Calculated reactions (gas phase, no zero-point energy; closed-shell steps only; machine-learned potential)

product, barrier (kcal/mol)

Start: C1=[NH+][CH-]CC1
C=CNC=C	28.5 ± 0.3
C1=CNCC1	29.2 ± 0.4
C1=NCCC1	37.9 ± 0.4

Start: C=C=C(F)/C=C/CC(C)N
C.C=C=C(F)/C=C/CC=N	87.2 ± 2.1